Easiest reactions found, calculated (gas phase, electronic energies; products apart; closed-shell steps only)

Reactions of C#C[C@@H](C)C[C@H](C)CO
- C=C(C)CO.C=C=CC: activation energy 59 ± 1 kcal/mol; energy change 21 ± 1 kcal/mol
- C[C@@H]1COC=C[C@@H](C)C1: activation energy 80 ± 1 kcal/mol; energy change -25 ± 1 kcal/mol
- C#CC(C)CCC.C=O: activation energy 94 ± 1 kcal/mol; energy change 19 ± 1 kcal/mol  (loss of formaldehyde)

---

Reactions of C=CC(C)(C)C(=N)F
- C=CC(C)(C)C#N.F: activation energy 48 ± 1 kcal/mol; energy change 3 ± 1 kcal/mol  (loss of hydrogen fluoride)
- CC1(C)[C@@H]2CN[C@@]21F: activation energy 64 ± 1 kcal/mol; energy change 31 ± 1 kcal/mol
- CC1=CCNC1(C)F: activation energy 77 ± 2 kcal/mol; energy change -9 ± 1 kcal/mol
- C=CC(=C)C.N[C]F: activation energy 81 ± 1 kcal/mol; energy change 52 ± 1 kcal/mol
- C[C@@H]1C[C@]1(C)C(=N)F: activation energy 85 ± 2 kcal/mol; energy change 3 ± 1 kcal/mol
- CC1(C)CCN=C1F: activation energy 94 ± 1 kcal/mol; energy change -12 ± 1 kcal/mol
- C=CC(C)(C)F.[C-]#[NH+]: activation energy 101 ± 1 kcal/mol; energy change 31 ± 1 kcal/mol
- C=CC(C)C.N#CF: activation energy 105 ± 1 kcal/mol; energy change 37 ± 1 kcal/mol

---

Reactions of C=CC1(Cl)N=C1N=S
- ClC1=CCSN=C=N1: activation energy 4 ± 2 kcal/mol; energy change -41 ± 2 kcal/mol  ([3,3] sigmatropic shift)
- C=CC1=NC/1=N/SCl: activation energy 31 ± 2 kcal/mol; energy change -19 ± 2 kcal/mol  ([1,5] shift of a group)
- C=C[C@@]1(Cl)N2S3=N[C@]231: activation energy 40 ± 2 kcal/mol; energy change 24 ± 2 kcal/mol

---

Reactions of OCC1=CSC1=S
- OCC(=C=S)C=S: activation energy 9 ± 1 kcal/mol; energy change -4 ± 1 kcal/mol  (ring opening)
- C#CCO.S=C=S: activation energy 59 ± 2 kcal/mol; energy change 9 ± 1 kcal/mol  (retro-[2+2] cycloaddition)